Loss of ethylene, calculated reaction energy (gas phase, electronic energies; products apart; closed-shell steps only; machine-learned potential, ±3 kJ/mol)

(reaction energy; kJ/mol)
C=C(CCC)CC(S)Cl>>C=C.C=C(C)CC(S)Cl  108
CCC1C=CC1(Cl)Cl>>C=C.ClC1(Cl)C=CC1  118
CCOC(CC)(N=N)OC>>C=C.CCC(O)(N=N)OC  63
CCC1CNC1=O>>C=C.OC1=CCN1  250
CCN(OC)C(F)OCSC>>C=C.CONC(F)OCSC  112
C=C[C@](O)(CC)[C@@](C)(F)OC>>C=C.CCC(=O)C(C)(F)OC  63